Isomers by computed energy, eV (gas phase, electronic energies; best shapes found; from a machine-learned potential, ±0.02 eV)

CN1[C@](O)(F)CO[C@@]12[BH2-][O+]=C2  0.00
B[C@@]1(C=O)OC[C@@](O)(F)N1C  0.30
B[C@]12O[C@H]1OC[C@@](O)(F)N2C  0.52
B[C@]1(NC)O[C@H]1OCC(=O)F  0.71

---

CCC(=N)CCP  0.00
CC/C=N/CCP  0.28
C/C=C/C(N)CP  0.32
CC[C@H]1N[C@@H]1CP  0.73
CC/C=[NH+]/[CH-]CP  1.73

---

NC1OCCO1  0.00
NCOCC=O  0.41
CC1OCNO1  1.44
C=NOCCO  1.78
C1CONCO1  1.82
C=COCNO  2.12
C=CONCO  2.12
[O-][NH+]1CCOC1  2.50

---

OC(O)/C=C1\CS1  0.00
C=C=C(S)C(O)O  0.25
OC=C=C(O)CS  0.48
OC(O)C#CCS  0.52

---

CCC(=N)OCCC(C)=O  0.00
CCC(=N)OC/C=C(\C)O  0.48
C=C(O)CCOC(=N)CC  0.50
CC/C=N\OCCC(C)=O  1.71

---

CCC(CO)SC(C)=O  0.00
CC[C@H]1CO[C@](C)(O)S1  0.09
CC(=O)CCC(S)CO  0.26
CCC(CO)OC(C)=S  0.54